[R]CBr with hydroxyborane: computed barriers for 6 substituents R (gas phase, electronic energies; reactants and products apart; closed-shell steps only; lowest routes found)

R = tert-butyl: BO.CC(C)(C)CBr → CC(C)(C)C.OBBr

| R | barrier (kcal/mol) | reaction energy (kcal/mol) |
|---|---|---|
| 2-hydroxyethyl | 57.2 ± 0.5 | -32.0 ± 0.5 |
| aminomethyl | 55.1 ± 0.5 | -32.2 ± 0.4 |
| H | 61.1 ± 0.3 | -36.8 ± 0.3 |
| fluoro | 58.2 ± 0.4 | -34.2 ± 0.3 |
| trimethylsilyl | 57.2 ± 0.6 | -34.4 ± 0.6 |
| tert-butyl | 56.9 ± 0.6 | -32.8 ± 0.6 |